Calculated relative energies of isomers, kcal/mol (gas phase, electronic energies; best shapes found; machine-learned potential, ±0.4 kcal/mol)

C/N=C(\Br)C=S  0.0
C/N=C/C(=S)Br  1.6
CN1[C@H]2S[C@]21Br  46.8